Computed reactions and their energies (gas phase, no zero-point energy; relative to separate molecules; closed-shell steps only; ±0.8 kcal/mol)

COC1SS1.FC1C=NCO1
  COC1([C@@H]2NCO[C@H]2F)SS1   reaction energy -19.5 kcal/mol